Isomers by computed energy, kcal/mol (gas phase, no zero-point energy; best shapes found; ±0.6 kcal/mol)

| isomer | energy |
|---|---|
| C=C(C)C(=C)NS | 0.0 |
| CCC(C)=C=NS | 6.6 |
| CC1=C(NS)CC1 | 7.8 |
| CCC(C)=C=[NH+][S-] | 22.9 |

| isomer | energy |
|---|---|
| CC1=C(Br)CCNS1 | 0.0 |
| CC(=S)C(Br)CC=N | 3.1 |
| C=C/C(Br)=C(/C)SN | 14.5 |
| C=NSC(C)C(=C)Br | 20.5 |
| C=C(Br)[C-](C)/[S+]=N\C | 40.4 |

| isomer | energy |
|---|---|
| C[Si@H]1CCN[C@@]1(C)O | 0.0 |
| CC(=O)[SiH](C)CCN | 2.0 |
| C=C(O)[SiH](C)CCN | 10.7 |
| C/C(O)=[Si](\C)CCN | 35.7 |

| isomer | energy |
|---|---|
| CO[C@]1(N)O[C@@]2(C)CC[C@@H]1C2 | 0.0 |
| COC(=N)C(C)CCC(C)=O | 3.0 |
| C=C1CC[C@H](C)[C@](N)(OC)O1 | 10.6 |
| C=C(O)CCC(C)C(=N)OC | 15.8 |

| isomer | energy |
|---|---|
| O=C(Cl)C(=C=S)OO | 0.0 |
| O=C=C(OO)C(=S)Cl | 2.5 |
| OOC1=C(Cl)OC1=S | 28.8 |

| isomer | energy |
|---|---|
| C=N[C-]1C(Br)CC[N+]1=N | 0.0 |
| C=N[C-]1CCC(Br)[N+]1=N | 3.9 |
| C=N[C@]1(N=N)CC[C@@H]1Br | 8.3 |